Easiest reactions found, calculated (gas phase, no zero-point energy; reactants and products apart)

{"reactant": "CC([SiH3])C=O.NC(O)C1=NC1", "reactions_ev": [{"product": "C[C@H]([SiH3])[C@H](O)N1C=C1[C@@H](N)O", "reaction_energy": 0.72, "barrier": 1.72, "error": 0.03, "type": "addition"}]}

{"reactant": "C[C@H]1COCO[C@H]1O", "reactions_ev": [{"product": "CC(C=O)COCO", "reaction_energy": 0.4, "barrier": 2.09, "error": 0.01}, {"product": "C/C=C\\O.C=O.C=O", "reaction_energy": 2.32, "barrier": 3.06, "error": 0.02}, {"product": "C/C(=C/O)COCO", "reaction_energy": 0.73, "barrier": 3.59, "error": 0.01}, {"product": "C=C(C)C(O)OCO", "reaction_energy": 0.45, "barrier": 3.61, "error": 0.01}, {"product": "CCCOCOC=O", "reaction_energy": 0.0, "barrier": 3.74, "error": 0.01}, {"product": "COCC(C)C(=O)O", "reaction_energy": -0.44, "barrier": 3.87, "error": 0.01}]}